[1,2] shift of a group: 10 computed examples (electronic energies, gas phase; closed-shell steps only)

reaction energy, barrier in kcal/mol
C[Si@]1(CCF)CC[C@H](N)N=N1>>C[Si]1(CCF)CC/[N+](=C\N)[N-]1  7.5 ± 0.8  55.7 ± 0.8
CS(=O)(=O)C#N>>[C-]#[N+]S(C)(=O)=O  12.2 ± 0.4  43.2 ± 0.5
NO[C@]1(C(=S)Cl)S[C@H]1Br>>NO[C@]1([C]SCl)S[C@H]1Br  22.9 ± 0.6  46.0 ± 0.6
C=N[C@]1(N=N)CC[C@@H]1Br>>C=N[C-]1C(Br)CC[N+]1=N  -8.3 ± 0.7  53.5 ± 0.8
C[C@]1(Cl)CC[C@@]1(C)N=S>>CC1=[N+]([S-])CCC1(C)Cl  -37.3 ± 2.1  32.2 ± 2.1
O=C1BP[C@H]2C[C@H]2O1>>[O+]#C[BH-]1OC2CC2P1  -23.1 ± 0.6  4.9 ± 0.6
CNOC1CSCO1>>C[NH+]([O-])C1CSCO1  16.4 ± 0.6  63.1 ± 2.1
C=N[C@]1(N=N)CC[C@@H]1Br>>C=N[C-]1CCC(Br)[N+]1=N  -4.5 ± 0.6  48.5 ± 0.7
C[C@]1(Cl)CC[C@@]1(C)N=S>>CC1=[N+]([S-])C(C)(Cl)CC1  -37.5 ± 2.1  26.4 ± 2.1
C1CN2OCC1S2>>C1CC2COS2=N1  -7.7 ± 0.5  32.8 ± 2.1